[4+2] cycloaddition: 10 computed examples (gas phase, electronic energies; relative to separate molecules; ±0.8 kcal/mol)

(reaction energy; kcal/mol)
N#C/C(Cl)=C/O.NSC#CCF | NSC1=C(CF)N=C=C(Cl)C1O | 4.9
C=CC(=C)C=S.N=C1CN1O | ON1CC12CC(C=S)=CCN2 | -50.9
C=C(F)C(=C)Br.FC1=NCC1S | FC1=C(Br)CN2C[C@H](S)[C@]2(F)C1 | -37.7
C=C=C1OOC1=C=O.C=C=NC#CCl | C=C1C(=C)N(C#CCl)C(=O)C2=C1OO2 | -87.0
C=C(O)/C=C/C.C=NCF | CC1C=C(O)CN(CF)C1 | -33.7
C=C(O)/C=C/C.C=NCF | CC1C=C(O)CCN1CF | -36.3
C=C(F)C(=C)Br.FC1=NCC1S | FC1=C(Br)C[C@]2(F)[C@H](S)CN2C1 | -37.4
C=C=C(O)CP.N=C1C=C1 | O/C(CP)=C1/CC2C=C2N1 | -28.4
C=C=C1OOC1=C=O.C=C=NC#CCl | C=C1N=C=C(Cl)C(=C)C12OOC2=C=O | -53.2
C#C/C(C)=C/Cl.C=NC1C=N1 | CC1=C=CN([C@H]2C=N2)C[C@H]1Cl | -15.9